Lowest calculated barriers found (electronic energies, gas phase; relative to separate molecules; machine-learned potential, ±2 kcal/mol)

reaction, barrier, reaction energy (kcal/mol)
CC(=N)N=S.S=C1CN=CO1>>CC(=N)NSSc1cnco1,-4,-53
CC(=N)N=S.S=C1CN=CO1>>CC1=NSSC2(CN=CO2)N1,-1,-56
CC(=N)N=S.S=C1CN=CO1>>CC(=N)N(S)Sc1cnco1,7,-32
CC(=N)N=S.S=C1CN=CO1>>CC1=NSC2(CN=CO2)SN1,10,-39
CC(=N)N=S.S=C1CN=CO1>>CC(N)(N=S)Sc1cnco1,14,-20